Calculated relative energies of isomers, eV (electronic energies, gas phase; best shapes found; machine-learned potential, ±0.03 eV)

CCSCC(C)(C)CCl  0.00
CCSC(Cl)(CC)CC  0.01
CCSC(C)(CC)CCl  0.05